Calculated reactions (electronic energies, gas phase; relative to separate molecules; closed-shell steps only; machine-learned potential)

Reactant: C=C[C@]1(CO)C[C@@H]1C
Product: C/C=C1/CC1C.C=O
Barrier: 52.1 ± 0.3 kcal/mol

Reactant: C=C[C@]1(CO)C[C@@H]1C
Product: C=CC/C(=C/C)CO
Barrier: 52.4 ± 0.3 kcal/mol

Reactant: C=C[C@]1(CO)C[C@@H]1C
Product: C=CC1(CCC)CO1
Barrier: 69.0 ± 0.3 kcal/mol

Reactant: C=C[C@]1(CO)C[C@@H]1C
Product: C[C@H]1C[C@]12CO[C@@H]2C
Barrier: 71.6 ± 0.3 kcal/mol

Reactant: C/C(CNN)=N\OCCO
Product: C=C(C)NOCCO.N=N
Barrier: 48.4 ± 0.7 kcal/mol

Reactant: C/C(CNN)=N\OCCO
Product: C/C(C=N)=N\OCCO.N
Barrier: 68.0 ± 0.7 kcal/mol

Reactant: O=NC1=NOC1=O
Product: O=C=C(N=O)N=O
Barrier: 11.0 ± 2.1 kcal/mol

Reactant: O=NC1=NOC1=O
Product: N#CN=O.O=C=O
Barrier: 20.3 ± 2.1 kcal/mol

Reactant: SC#CCN1CCC1
Product: S=C=CCN1CCC1
Barrier: 46.0 ± 0.6 kcal/mol

Reactant: C=C(F)/C(F)=N\S
Product: C/C(F)=C(/F)N=S
Barrier: 30.6 ± 0.5 kcal/mol

Reactant: C=C(F)/C(F)=N\S
Product: C=C(F)/C(F)=[NH+]\[S-]
Barrier: 51.1 ± 0.5 kcal/mol

Reactant: C=C(F)/C(F)=N\S
Product: C=C=C(F)N=S.F
Barrier: 63.1 ± 0.5 kcal/mol

Reactant: C=C(F)/C(F)=N\S
Product: FC1=C(F)N(S)C1
Barrier: 67.1 ± 0.5 kcal/mol

Reactant: C=C(F)/C(F)=N\S
Product: C#C/C(F)=N\S.F
Barrier: 81.0 ± 0.5 kcal/mol

Reactant: COC(CC=O)=C1CC1
Product: CO[C@]1(C2=CC2)C[C@H]1O
Barrier: 54.1 ± 0.4 kcal/mol

Reactant: COC(CC=O)=C1CC1
Product: CC1(C(=O)CC=O)CC1
Barrier: 70.2 ± 0.4 kcal/mol

Reactant: COC(CC=O)=C1CC1
Product: COC1=CCOC12CC2
Barrier: 73.0 ± 2.0 kcal/mol

Reactant: COC(CC=O)=C1CC1
Product: C=C(OC)C1=CC1.C=O
Barrier: 78.5 ± 0.4 kcal/mol

Reactant: CC[C@H]1OCO[C@]12CO2
Product: CC[C@H]1OCO[C@H]1C=O
Barrier: 47.7 ± 0.4 kcal/mol

Reactant: CC[C@H]1OCO[C@]12CO2
Product: [CH]OC(CC)C(=O)CO
Barrier: 58.3 ± 0.4 kcal/mol

Reactant: CC[C@H]1OCO[C@]12CO2
Product: CCC1OCOCC1=O
Barrier: 59.2 ± 0.4 kcal/mol

Reactant: CC[C@H]1OCO[C@]12CO2
Product: C/C=C/C1(OCO)CO1
Barrier: 70.2 ± 0.4 kcal/mol

Reactant: C=C/C=C(/O)F.C=CC(=C)OCl
Product: C=C[C@H](C(=O)F)[C@H](C)C(=C)OCl
Barrier: 18.1 ± 0.8 kcal/mol

Reactant: C=C/C=C(/O)F.C=CC(=C)OCl
Product: C=C[C@H](C(=O)F)[C@@H](C)C(=C)OCl
Barrier: 24.7 ± 0.8 kcal/mol

Reactant: C=C/C=C(/O)F.C=CC(=C)OCl
Product: O/C(F)=C/C1CC=C(OCl)CC1
Barrier: 25.1 ± 0.8 kcal/mol